Calculated reaction energies (gas phase, no zero-point energy; products apart; machine-learned potential)

reactant: O=[C:1]1C(CP)=C[N:2](O)[CH2:3][N:4]1F
product: F[N:4]=[CH2:3].O=[C:1]=C(/C=[N:2]/O)CP
bonds: broken C1–N4, N2–C3
reaction energy: +121 ± 3 kJ/mol

reactant: O=C1C(CP)=CN(O)[CH2:1][N:2]1[F:3]
product: O=c1c(CP)cn(O)[cH:1][n:2]1.[FH:3]
bonds: broken C1–H4, N2–F3; formed F3–H4
reaction energy: -204 ± 3 kJ/mol

reactant: O=C1C(CP)=C[N:1]([OH:2])CN1F
product: O=C1C(CP)=C[NH+:1]([O-:2])CN1F
bonds: broken O2–H3; formed N1–H3
reaction energy: +110 ± 3 kJ/mol

reactant: O=C1C(CP)=[CH:1][N:2]([OH:3])CN1F
product: O=C1C(CP)=[C:1]=[N:2]CN1F.[OH2:3]
bonds: broken C1–H4, N2–O3; formed O3–H4
reaction energy: +87 ± 3 kJ/mol

reactant: O=C1C(CP)=[CH:1]N([OH:2])CN1F
product: [O-]C1=C(CP)[CH2:1][N+](=[O:2])CN1F
bonds: broken O2–H3; formed C1–H3
reaction energy: +170 ± 9 kJ/mol

reactant: ON1C=C(C[PH2:3])[C:2](=[O:1])N(F)C1
product: ON1C=C2C[PH:3][O:1][CH:2]2N(F)C1
bonds: broken P3–H4; formed O1–P3, C2–H4
reaction energy: -19 ± 3 kJ/mol